Calculated start, saddle point and product (gas phase, electronic energies; from a machine-learned potential, ±0.4 kcal/mol)

NNC(N)=S → N/N=C(\N)S ([1,3] hydrogen shift)

10
reactant, positions in Å
N 0.24 -0.75 -0.16
C -0.81 -0.18 0.46
S -1.98 -1.12 1.18
N -0.82 1.16 0.46
N 1.24 0.02 -0.77
H 0.27 -1.76 -0.16
H -1.60 1.62 0.90
H -0.09 1.67 -0.01
H 1.29 -0.20 -1.76
H 2.13 -0.17 -0.35

10
transition state, 34.9 kcal/mol above the reactant
N 0.29 -0.75 -0.19
C -0.69 -0.08 0.39
S -1.76 -1.26 1.05
N -0.78 1.25 0.44
N 1.31 0.02 -0.82
H -0.44 -1.84 0.26
H -1.56 1.69 0.87
H -0.06 1.78 -0.03
H 1.36 -0.27 -1.79
H 2.19 -0.24 -0.39

10
product, 12.0 kcal/mol relative to the reactant
N 0.36 -0.73 -0.52
C -0.49 -0.22 0.29
S -1.69 -1.24 1.06
N -0.50 1.11 0.67
N 1.25 0.26 -1.05
H -1.31 -2.33 0.39
H -1.39 1.44 1.01
H -0.08 1.70 -0.03
H 1.81 -0.22 -1.74
H 1.89 0.53 -0.31

Changing bonds at start, saddle and product (Å; atoms numbered as listed): N1–H6 1.01, 1.38, 2.48; S3–H6 2.70, 1.64, 1.34